Calculated reaction path (gas phase, no zero-point energy; ±0.5 kcal/mol)

O[C@]1(Cl)O[C@@H]1CC#CF → O=C(Cl)C(O)CC#CF

Reactant (Å):
O -1.811 -0.652 0.868
C -0.548 -0.647 1.372
Cl -0.146 -2.137 2.223
O -0.091 0.509 1.995
C 0.488 0.124 0.713
C 0.173 1.037 -0.442
C 0.621 0.451 -1.706
C 1.003 -0.054 -2.722
F 1.399 -0.577 -3.820
H -2.424 -0.866 1.577
H 1.508 -0.233 0.788
H 0.675 1.991 -0.276
H -0.898 1.224 -0.469

Transition state (Å), 35 kcal/mol above it:
O -1.818 -0.871 1.088
C -0.538 -0.953 1.006
Cl 0.124 -2.487 1.190
O -0.383 0.851 1.999
C 0.256 0.306 0.922
C 0.085 1.061 -0.402
C 0.608 0.302 -1.538
C 1.039 -0.393 -2.414
F 1.499 -1.105 -3.373
H -1.872 0.095 1.387
H 1.318 0.067 1.072
H 0.605 2.012 -0.292
H -0.973 1.284 -0.546

Product (Å), at -24 kcal/mol:
O -1.960 -1.012 1.274
C -0.810 -1.000 0.971
Cl 0.039 -2.466 0.511
O -0.504 1.189 1.851
C 0.029 0.267 0.939
C 0.031 0.880 -0.473
C 0.744 0.102 -1.482
C 1.335 -0.534 -2.307
F 1.959 -1.222 -3.186
H -1.452 1.031 1.904
H 1.048 0.031 1.243
H 0.493 1.861 -0.365
H -1.003 1.042 -0.780

Changing bonds at start, saddle and product (Å; atoms numbered as listed): O1–H10 0.96, 1.01, 2.20; C2–O4 1.39, 2.06, 2.38; O4–H10 2.74, 1.78, 0.96


CC[C@]1(F)C[C@H]1O → C=C(C=O)CC.F (loss of hydrogen fluoride)

Reactant (Å):
C 1.808 -0.414 -0.352
C 0.872 -0.511 0.844
C -0.540 -0.104 0.550
F -1.304 -0.123 1.705
C -1.312 -0.468 -0.680
C -0.968 0.977 -0.385
O -1.965 1.862 0.016
H 1.898 0.612 -0.708
H 2.803 -0.755 -0.076
H 1.466 -1.034 -1.180
H 0.851 -1.536 1.218
H 1.237 0.121 1.655
H -0.806 -0.977 -1.486
H -2.342 -0.746 -0.513
H -0.221 1.457 -1.001
H -2.226 1.616 0.907

Transition state (Å), 40 kcal/mol above it:
C 1.819 -0.361 -0.532
C 0.851 -0.496 0.642
C -0.545 -0.060 0.316
F -1.344 0.066 1.921
C -1.334 -0.771 -0.580
C -0.839 1.285 -0.083
O -1.950 1.787 0.338
H 1.884 0.668 -0.885
H 2.819 -0.666 -0.230
H 1.511 -0.985 -1.368
H 0.792 -1.534 0.966
H 1.194 0.086 1.494
H -0.963 -1.693 -1.005
H -2.306 -0.414 -0.881
H -0.219 1.886 -0.734
H -2.121 1.178 1.135

Product (Å), at -17 kcal/mol:
C 1.695 -0.141 -1.343
C 1.334 -0.476 0.104
C -0.104 -0.175 0.415
F -3.908 0.558 0.954
C -1.044 -1.114 0.581
C -0.452 1.257 0.531
O -1.564 1.718 0.707
H 1.510 0.911 -1.566
H 2.746 -0.342 -1.538
H 1.096 -0.735 -2.032
H 1.527 -1.531 0.299
H 1.978 0.092 0.780
H -0.787 -2.161 0.512
H -2.074 -0.860 0.790
H 0.398 1.954 0.458
H -3.098 1.019 0.863

Bond lengths, start to saddle to product (Å; atoms in order): C3–F4 1.39, 1.80, 3.91; C5–C6 1.52, 2.17, 2.44; O7–H16 0.96, 1.02, 1.69; F4–H16 2.12, 1.57, 0.94


CC1=CC(F)N1C → C/N=C(C)/C=C/F (ring opening)

Reactant (Å):
C -0.507 -0.614 1.805
C 0.023 -0.696 0.428
C 0.965 -1.370 -0.252
C 0.689 -0.490 -1.439
F 0.326 -1.083 -2.615
N -0.446 0.088 -0.682
C -0.475 1.535 -0.527
H -0.031 -1.358 2.440
H -0.322 0.373 2.230
H -1.584 -0.781 1.804
H 1.620 -2.201 -0.062
H 1.447 0.260 -1.669
H -1.258 1.802 0.180
H -0.716 1.990 -1.484
H 0.476 1.945 -0.165

Transition state (Å), 25 kcal/mol above it:
C -0.231 -0.417 1.745
C 0.007 -0.614 0.286
C 0.905 -1.443 -0.363
C 1.033 -0.726 -1.570
F 1.133 -1.364 -2.740
N -0.565 0.121 -0.695
C -0.914 1.503 -0.379
H 0.145 -1.271 2.303
H 0.290 0.473 2.101
H -1.291 -0.292 1.959
H 1.303 -2.414 -0.121
H 1.469 0.259 -1.644
H -1.691 1.513 0.389
H -1.316 1.980 -1.269
H -0.069 2.091 -0.010

Product (Å), at -11 kcal/mol:
C -0.020 -0.344 1.563
C 0.057 -0.271 0.059
C 0.810 -1.339 -0.624
C 1.190 -1.227 -1.892
F 1.873 -2.205 -2.498
N -0.470 0.659 -0.642
C -1.157 1.728 0.059
H 0.437 -1.252 1.947
H 0.488 0.513 2.008
H -1.057 -0.308 1.895
H 1.078 -2.230 -0.073
H 0.993 -0.378 -2.528
H -1.933 1.353 0.730
H -1.623 2.385 -0.669
H -0.459 2.318 0.658

Bond lengths, start to saddle to product (Å; atoms in order): C4–N6 1.48, 2.01, 2.81